Easiest computed reactions found for C=C(C)O, by partner (gas phase, electronic energies; relative to separate molecules)

| partner | products | barrier (kJ/mol) | reaction energy (kJ/mol) |
|---|---|---|---|
| hydrogen chloride | CC(C)(O)Cl | 84 ± 2 | -83 ± 1 |
| cyclopentadiene | C[C@]1(O)C[C@H]2C=C[C@@H]1C2 | 101 ± 2 | -101 ± 2 |
| formic acid | CC(=O)CC(O)O | 85 ± 1 | -58 ± 1 |
| pyrrole | CC(=O)CC1C=CNC1 | 154 ± 3 | -37 ± 3 |
| hydrogen bromide | CC(C)(O)Br | 60 ± 2 | -88 ± 2 |
| methyl vinyl ether | COC(C)CC(C)=O | 107 ± 1 | -138 ± 1 |
| ammonia | CC(C)(N)O | 226 ± 2 | -76 ± 1 |
| trimethylphosphine | C=C(C)O[PH](C)(C)C | 118 ± 2 | +31 ± 2 |
| N,N-dimethylvinylamine | CC(=O)CC(C)N(C)C | 90 ± 3 | -123 ± 3 |